Isomers by computed energy, kcal/mol (gas phase, electronic energies; best shapes found; machine-learned potential, ±0.6 kcal/mol)

[O-]c1c[s+]cc(F)c1  0.0
Fc1coc(C=S)c1  2.1
FC1=CC2=CSC1O2  66.0

C=C/C(C)=N/C(=O)C(=O)CC  0.0
CCC=C=NC(=O)C(=O)CC  14.4
CCC(=O)C(=O)/N=C1\CC1C  23.5

CCCCCC(=O)S  0.0
CCCCOC(C)=S  9.0
C=C(S)OCCCC  25.9

CNC(Br)(CO)CO  0.0
CNC(O)(CO)CBr  3.4
CN(Br)C(CO)CO  30.7